Computed barriers and reaction energies (gas phase, no zero-point energy; reactants and products apart; ±0.6 kcal/mol)

reactant: CO[C:1](C1=CCC1)=[O:2].[BrH:3]
product: CO[C:1](C1=CCC1)([OH:2])[Br:3]
bonds: broken Br3–H4; formed C1–Br3, O2–H4
barrier: 14.7 kcal/mol
reaction energy: 6.1 kcal/mol

reactant: C[O:2][C:1](=O)C1=CCC1.[BrH:3]
product: C[OH:2].O=[C:1](C1=CCC1)[Br:3]
bonds: broken C1–O2, Br3–H4; formed C1–Br3, O2–H4
barrier: 25.1 kcal/mol
reaction energy: 10.6 kcal/mol

reactant: COC(=O)[C:2]1=[CH:1]CC1.[BrH:3]
product: COC(=O)[C@H:2]1CC[C@@H:1]1[Br:3]
bonds: broken Br3–H4; formed C1–Br3, C2–H4
barrier: 33.9 kcal/mol
reaction energy: -24.7 kcal/mol

reactant: COC(=O)[C:2]1=[CH:1]CC1.[BrH:3]
product: COC(=O)[C:2]1([Br:3])CC[CH2:1]1
bonds: broken Br3–H4; formed C1–H4, C2–Br3
barrier: 35.4 kcal/mol
reaction energy: -21.7 kcal/mol

reactant: COC(=O)C1=[CH:1][CH2:2]C1.[BrH:3]
product: COC(=O)/C(C[CH3:2])=[CH:1]/[Br:3]
bonds: broken C1–C2, Br3–H4; formed C1–Br3, C2–H4
barrier: 62.2 kcal/mol
reaction energy: -28.0 kcal/mol

reactant: CC(C)(O)[CH:1]=C=[N:2][CH2:3][SH:4]
product: CC(C)(O)[CH2:1]C#[N:2].[CH2:3]=[S:4]
bonds: broken N2–C3, S4–H5; formed C1–H5
barrier: 23.6 kcal/mol
reaction energy: -4.8 kcal/mol

reactant: CC(C)(O)[CH:1]=C=N[CH2:2][SH:3]
product: CC(C)(O)[C:1]#CN=[CH2:2].[SH2:3]
bonds: broken C1–H4, C2–S3; formed S3–H4
barrier: 64.1 kcal/mol
reaction energy: 33.4 kcal/mol

reactant: C[C:2](C=C=NCS)([CH3:1])[OH:3]
product: C[C:2](C=C=NCS)=[CH2:1].[OH2:3]
bonds: broken C1–H4, C2–O3; formed O3–H4
barrier: 66.6 kcal/mol
reaction energy: 13.7 kcal/mol

reactant: C[C:1](C)([OH:2])[CH:3]=C=NCS
product: C[C:1](C)=[O:2].SCN=C=[CH2:3]
bonds: broken C1–C3, O2–H4; formed C3–H4
barrier: 67.5 kcal/mol
reaction energy: 13.1 kcal/mol

reactant: C[C:2](O)([CH3:1])[CH:3]=C=[N:4]CS
product: C[C:2](O)=[CH2:1].SC[NH:4]C#[CH:3]
bonds: broken C1–H5, C2–C3; formed N4–H5
barrier: 68.1 kcal/mol
reaction energy: 37.0 kcal/mol

reactant: CC#CC[N:1]=[NH:2].CC/C([NH2:3])=[CH:4]/N
product: CC#CC[NH:1][NH:2][CH:4](N)C(CC)=[NH:3]
bonds: broken N3–H5; formed N1–H5, N2–C4
barrier: 21.4 kcal/mol
reaction energy: -18.9 kcal/mol

reactant: O=[C:2]=[C:3]1CP1.S/N=N\C[SH:1]
product: S/N=N\C[S:1][CH:3]1CP1.[O+]#[C-:2]
bonds: broken S1–H4, C2–C3; formed S1–C3, H4–C3
barrier: 38.7 kcal/mol
reaction energy: -27.4 kcal/mol

reactant: C1PC1=[C:4]=[O:3].S[CH2:1]/N=[N:2]\S
product: S/[CH:1]=N/[N:2](S)/[C:4](=C1\CP1)[OH:3]
bonds: broken C1–H5; formed N2–C4, H5–O3
barrier: 47.7 kcal/mol
reaction energy: -15.5 kcal/mol